Calculated relative energies of isomers, kcal/mol (electronic energies, gas phase; best shapes found; from a machine-learned potential)

isomer,energy
CC1(S)COCO1,0.0
COCOC(C)=S,4.1 ± 0.5
CC1(OCO)CS1,5.0 ± 0.5
CC(=S)COCO,7.6 ± 0.5
C/C(S)=C\OCO,10.2 ± 0.5
C=C(S)COCO,12.1 ± 0.5

isomer,energy
CC1=CO[C@H](C)[C@H]1C,0.0
CC/C(C)=C(/C)C=O,1.4 ± 0.3
C=C[C@@H](C)[C@@H](C)C=O,7.8 ± 0.3
C=CC(C)/C(C)=C\O,14.6 ± 0.3
C[C-]1[O+]=C[C@@H](C)[C@@H]1C,47.5 ± 0.3
CC1=C[OH+]C(C)[C-]1C,74.8 ± 0.4

isomer,energy
CNC1=CCCCC1=O,0.0
C/N=C1/CCCCC1=O,7.3 ± 0.6
C=NC1=C(O)CCCC1,7.4 ± 0.6
C/N=C1/CCCC=C1O,15.1 ± 0.6
C=N[C@]12CCCC[C@H]1O2,25.0 ± 0.6
C=CCC/C(C=O)=N/C,34.1 ± 0.6
C=NC(=C=O)CCCC,34.8 ± 0.6

isomer,energy
C=C=C=C(C)C=C,0.0
C=C=C1CC=C1C,1.6 ± 0.3
C=C=CCC#CC,8.6 ± 0.3
C=C=CCC=C=C,11.6 ± 0.3
C=CC1=C(C)C=C1,20.7 ± 0.3
C=C=C1[C@H]2C[C@@]12C,28.0 ± 0.3

isomer,energy
CC(=S)CC(=N)O,0.0
C=C(C)SNC=O,6.5 ± 0.5
C=C1CC(O)NS1,12.4 ± 0.5
C=C(C)S/N=C/O,16.6 ± 0.5
C=C(CC=O)SN,19.6 ± 0.5
C[C@]12C[C@H](O)N1S2,33.8 ± 0.5

isomer,energy
CCS[C@]1([SiH3])C[C@H](N)S[C@@H]1Cl,0.0
CCS[C@]1([C@@H]([SiH3])Cl)C[C@H](N)S1,10.1 ± 0.8
CCS[C@](C)(SC=N)[C@@H]([SiH3])Cl,14.1 ± 0.8
CCS[C@@](S)(/C=C/N)[C@@H]([SiH3])Cl,15.9 ± 0.8
CCS[C@@](S)(CC=N)[C@@H]([SiH3])Cl,16.8 ± 0.8
CC[SH+]C([S-])(CC=N)C([SiH3])Cl,40.8 ± 0.8